Isomers by computed energy, kcal/mol (electronic energies, gas phase; best shapes found; machine-learned potential)

| isomer | energy |
|---|---|
| CC(C)=NC(=S)/C=C\N | 0.0 |
| C=C(C)/N=C(S)\C=C\N | 16.2 ± 0.6 |
| CC(C)=NC(S)=C=CN | 35.8 ± 0.6 |
| CC(C)/N=C(/S)C#CN | 36.8 ± 0.6 |
| CC(C)=NC([S-])=C=C[NH3+] | 60.4 ± 0.7 |

| isomer | energy |
|---|---|
| CNC(=O)C1C=C1 | 0.0 |
| C/N=C(/O)C1C=C1 | 14.7 ± 0.5 |
| COC(=N)C1C=C1 | 16.2 ± 0.5 |
| CNC(O)=C1C=C1 | 38.7 ± 0.5 |

| isomer | energy |
|---|---|
| CC1CC(C=O)=CO1 | 0.0 |
| CCC=C(C=O)C=O | 6.9 ± 0.3 |
| C=CC/C(C=O)=C\O | 11.3 ± 0.3 |
| C/C=C\C(C=O)C=O | 14.1 ± 0.3 |
| C=CCC(C=O)C=O | 14.3 ± 0.3 |
| C[C@H]1CC2=CO[C@H]2O1 | 43.4 ± 0.3 |

| isomer | energy |
|---|---|
| C=C(CCO)C(C)[SiH2]Cl | 0.0 |
| C=C(CCO[SiH3])C(C)Cl | 13.4 ± 0.6 |
| C[C@]([SiH3])(Cl)[C@@H]1CCOC1 | 29.8 ± 0.6 |
| C[C@]([SiH3])(Cl)[C@H]1CCOC1 | 30.2 ± 0.6 |
| C=C(CCO)C(C)([SiH3])Cl | 39.1 ± 0.6 |